Computed activation energies (gas phase, electronic energies; relative to separate molecules; closed-shell steps only; machine-learned potential, ±9 kJ/mol)

Reactions of C=C1CCPO1.NCC1CCC1
- CCC(CN)C/C=C1/CCPO1: Ea = 373 kJ/mol